Calculated reactions, lowest barriers found (gas phase, no zero-point energy; products apart)

Start: OC(Cl)Cl

| product | barrier (kcal/mol) | reaction energy (kcal/mol) | kind |
|---|---|---|---|
| Cl.O=CCl | 36.2 ± 0.3 | 2.7 ± 0.3 | loss of hydrogen chloride |
| O=C(Cl)Cl.[H][H] | 92.1 ± 0.3 | 19.2 ± 0.3 | loss of hydrogen |

Start: FC1(P)C=CC1

| product | barrier (kcal/mol) | reaction energy (kcal/mol) | kind |
|---|---|---|---|
| C=C/C=C(/F)P | 32.1 ± 0.5 | -8.8 ± 0.4 | ring opening |
| F.P=C1C=CC1 | 51.3 ± 0.4 | 8.1 ± 0.4 | loss of hydrogen fluoride |
| F[C@]12CC[C@H]1P2 | 59.0 ± 0.4 | -3.1 ± 0.4 |  |
| FC1=CC(P)C1 | 60.8 ± 2.0 | -2.3 ± 0.4 | [1,3] shift of a group |
| F.PC1=CC=C1 | 71.0 ± 0.4 | 45.5 ± 0.4 | loss of hydrogen fluoride |

Start: O/C=C\CC(=S)Br

| product | barrier (kcal/mol) | reaction energy (kcal/mol) | kind |
|---|---|---|---|
| O=C[C@H]1C[C@]1(S)Br | 24.1 ± 0.5 | 6.6 ± 0.5 |  |
| Br.O/C=C\C=C=S | 34.1 ± 0.5 | 21.4 ± 0.5 | loss of hydrogen bromide |
| Br.S=C1CC=CO1 | 34.2 ± 0.5 | 1.7 ± 0.5 | loss of hydrogen bromide |
| O[C@H]1S[C@@]2(Br)C[C@@H]12 | 52.2 ± 0.5 | 14.6 ± 0.5 |  |
| O=C[C@H]1C[C@H](Br)S1 | 54.5 ± 2.1 | -4.0 ± 0.5 |  |
| C=CC=O.S=CBr | 56.3 ± 0.5 | 20.6 ± 0.5 |  |
| O=CCCC(=S)Br | 66.0 ± 0.5 | -5.7 ± 0.5 | [1,3] hydrogen shift |

Start: C/C(=C/O)C(C)(O)C(P)=S

| product | barrier (kcal/mol) | reaction energy (kcal/mol) | kind |
|---|---|---|---|
| C[C@]1(O)[C@@](P)(S)[C@@]1(C)C=O | 20.6 ± 0.7 | 5.8 ± 0.7 |  |
| C/C(C=O)=C(/C)C(P)=S.O | 35.2 ± 0.7 | 7.3 ± 0.7 | loss of water |
| C/C(=C/O)C(C)(O)C(=P)S | 38.2 ± 0.7 | 2.7 ± 0.7 | [1,3] hydrogen shift |
| CC1=CO[C@](P)(S)[C@@]1(C)O | 39.2 ± 0.7 | -3.3 ± 0.7 |  |
| C/C(O)=C(/C)C=O.PC=S | 49.4 ± 0.7 | 13.5 ± 0.7 |  |
| C=C(C=O)[C@](C)(O)[C@H](P)S | 51.4 ± 0.8 | -0.3 ± 0.7 |  |

Start: CC(F)(N=O)C(=O)C=N

| product | barrier (kcal/mol) | reaction energy (kcal/mol) | kind |
|---|---|---|---|
| CC(F)([NH+]=O)C([O-])=C=N | 46.2 ± 0.7 | 32.8 ± 2.1 | [1,4] hydrogen shift |
| C[N+](=O)/C(F)=C(/[O-])C=N | 64.0 ± 0.6 | 2.3 ± 0.7 | [1,2] shift of a group |
| C=C(N=O)C(=O)C=N.F | 71.2 ± 0.6 | 15.6 ± 0.7 | loss of hydrogen fluoride |

Start: O[C@]12N[C@H]1[SiH2]2

| product | barrier (kcal/mol) | reaction energy (kcal/mol) | kind |
|---|---|---|---|
| N=C(O)C=[SiH2] | 32.2 ± 0.3 | -32.1 ± 0.4 |  |
| O[C]NC=[SiH2] | 35.8 ± 0.3 | 3.8 ± 0.3 |  |
| OC1=NC[SiH2]1 | 38.3 ± 2.0 | -43.6 ± 0.4 |  |
| N=CC(O)=[SiH2] | 40.5 ± 0.4 | -22.8 ± 0.4 |  |
| O[C@@]12[NH2+][C@@H]1[SiH-]2 | 48.7 ± 0.4 | 19.6 ± 0.3 | hydrogen shift |
| OC1N=C[SiH2]1 | 59.9 ± 0.4 | -28.0 ± 0.4 |  |
| N1=C2[SiH2]C12.O | 76.3 ± 0.3 | 29.1 ± 0.4 | loss of water |